Computed barriers and reaction energies (electronic energies, gas phase; relative to separate molecules; products apart, ions in contact; closed-shell steps only)

NC1CN([SH:1])C1=[C:2]=C=O>>NC1CN([S-:1])/C1=[CH:2]/C#[O+]
broken S1–H3; formed C2–H3
barrier 0.38 ± 0.03 eV, ΔE = -0.51 ± 0.03 eV

O=[C:4]=C=[C:3]1N(S)C[CH:2]1[NH2:1]>>O=[CH:4]C#[C:3]N(S)C[CH:2]=[NH:1]
broken N1–H5, C2–C3; formed C4–H5
barrier 2.55 ± 0.03 eV, ΔE = 0.65 ± 0.03 eV

* * *

NC[N+:2](C[CH2:3][Cl:4])=[CH2:1]>>NC[N+:2]1([CH2:1][Cl:4])C[CH2:3]1
broken C3–Cl4; formed C1–Cl4, N2–C3
barrier 2.56 ± 0.02 eV, ΔE = 0.66 ± 0.02 eV

C([N+](C[NH2:4])=[CH2:1])[CH2:2][Cl:3]>>C1N([CH2:1][Cl:3])C[NH2+:4][CH2:2]1
broken C2–Cl3; formed C1–Cl3, C2–N4
barrier 2.61 ± 0.02 eV, ΔE = -0.33 ± 0.02 eV

N[CH2:2][N+](CCCl)=[CH2:1]>>[NH2+]=[CH:2]N(CCCl)[CH3:1]
broken C2–H3; formed C1–H3
barrier 2.91 ± 0.02 eV, ΔE = -0.89 ± 0.02 eV

C=[N+](CCCl)[CH2:1]N>>C=[N+](CCCl)[C:1]N.[H:2][H:3]
broken C1–H2, C1–H3; formed H2–H3
barrier 3.90 ± 0.02 eV, ΔE = 2.83 ± 0.02 eV

* * *

C=C(Br)[C:1](F)([CH3:2])[Cl:3]>>C=C(Br)[C:1](F)=[CH2:2].[ClH:3]
broken C1–Cl3, C2–H4; formed Cl3–H4
barrier 2.52 ± 0.02 eV, ΔE = 0.75 ± 0.02 eV

C=[C:1]([Br:2])[C:3](C)(F)[Cl:4]>>C=[C:1]([C:3](C)(F)[Br:2])[Cl:4]
broken C1–Br2, C3–Cl4; formed C1–Cl4, Br2–C3
barrier 2.69 ± 0.02 eV, ΔE = 0.00 ± 0.02 eV

C=C(Br)[C:1](Cl)([CH3:2])[F:3]>>C=C(Br)[C:1](Cl)=[CH2:2].[FH:3]
broken C1–F3, C2–H4; formed F3–H4
barrier 2.83 ± 0.02 eV, ΔE = 0.59 ± 0.02 eV

C[C:2](Cl)(C(Br)=[CH2:1])[F:3]>>C/[C:2](Cl)=C(\Br)[CH2:1][F:3]
broken C2–F3; formed C1–F3
barrier 3.01 ± 0.02 eV, ΔE = 0.13 ± 0.02 eV

CC(F)(Cl)[C:2](=[CH2:1])[Br:3]>>CC(F)(Cl)[C:2]#[CH:1].[BrH:3]
broken C1–H4, C2–Br3; formed Br3–H4
barrier 3.22 ± 0.02 eV, ΔE = 1.53 ± 0.02 eV

* * *

CO[C:1](C(C)(C)O)([NH2:2])[CH2:3]N>>CO/[C:1](C(C)(C)O)=[CH:3]/N.[NH3:2]
broken C1–N2, C3–H4; formed N2–H4
barrier 2.95 ± 0.03 eV, ΔE = 0.87 ± 0.03 eV

COC(N)(CN)[C:1](C)([CH3:2])[OH:3]>>COC(N)(CN)[C:1](C)=[CH2:2].[OH2:3]
broken C1–O3, C2–H4; formed O3–H4
barrier 3.22 ± 0.03 eV, ΔE = 0.71 ± 0.03 eV

COC(N)(CN)[C:1](C)([CH3:2])[OH:3]>>COC(N)(CN)[C:1](C)=[O:3].[CH4:2]
broken C1–C2, O3–H4; formed C2–H4
barrier 3.99 ± 0.03 eV, ΔE = 0.38 ± 0.03 eV

CO[C:1](C(C)(C)O)([NH2:2])[CH2:3]N>>CO[C:1](C(C)(C)O)=[NH:2].N[CH3:3]
broken C1–C3, N2–H4; formed C3–H4
barrier 4.16 ± 0.03 eV, ΔE = 0.44 ± 0.03 eV

CO[C:1](CN)([NH2:2])[C:3](C)(C)O>>CO[C:1](CN)=[NH:2].C[CH:3](C)O
broken C1–C3, N2–H4; formed C3–H4
barrier 4.30 ± 0.03 eV, ΔE = 0.45 ± 0.03 eV

CO[C:1](N)([CH2:2]N)[C:3](C)(C)O>>CO/[C:1](N)=[CH:2]/N.C[CH:3](C)O
broken C1–C3, C2–H4; formed C3–H4
barrier 4.78 ± 0.03 eV, ΔE = 0.93 ± 0.03 eV

* * *

C/C(OC([CH3:1])=[O:2])=[O+]/C[Si](C)(C)C>>C/C(OC(=[CH2:1])[OH:2])=[O+]/C[Si](C)(C)C
broken C1–H3; formed O2–H3
barrier 3.57 ± 0.04 eV, ΔE = 0.82 ± 0.04 eV

* * *

O/C=C(\Cl)[CH2:1][CH:2]=S>>[OH+]=C/C(Cl)=[CH:1]\[CH2:2][S-]
broken C1–H3; formed C2–H3
barrier 1.82 ± 0.02 eV, ΔE = 1.58 ± 0.09 eV

Cl/[C:2](=C\[OH:1])C[CH:3]=[S:4]>>Cl[C@@:2]1(C=[O:1])C[C@@H:3]1[SH:4]
broken O1–H5; formed C2–C3, S4–H5
barrier 2.12 ± 0.02 eV, ΔE = 0.12 ± 0.02 eV

O/C=C(\Cl)[CH2:1]C=[S:2]>>O/C=C(Cl)/[CH:1]=C/[SH:2]
broken C1–H3; formed S2–H3
barrier 2.57 ± 0.02 eV, ΔE = -0.16 ± 0.02 eV

O/[CH:1]=[C:2](\Cl)[CH2:3]C=[S:4]>>O[C@H:1]1[C@@H:2](Cl)[CH:3]=C[S:4]1
broken C3–H5; formed C1–S4, C2–H5
barrier 2.63 ± 0.02 eV, ΔE = -0.70 ± 0.02 eV

O/C=[C:1](\[Cl:2])[CH2:3]C=S>>OC=[C:1]=[CH:3]C=S.[ClH:2]
broken C1–Cl2, C3–H4; formed Cl2–H4
barrier 3.28 ± 0.02 eV, ΔE = 1.31 ± 0.02 eV

* * *

C[C@@H](O[PH2:1])[C@@H:2]1C(Cl)=[CH:3]1>>CC1O[PH2:1]2[CH:2]1C(Cl)=[CH:3]2
broken C2–C3; formed P1–C2, P1–C3
barrier 1.75 ± 0.02 eV, ΔE = -0.90 ± 0.02 eV

C[C@@H](OP)[C@H:1]1[CH:2]=[C:3]1[Cl:4]>>C[C@@H](OP)[C@@H:1]([C:3]#[CH:2])[Cl:4]
broken C1–C2, C3–Cl4; formed C1–Cl4
barrier 2.29 ± 0.09 eV, ΔE = -0.73 ± 0.02 eV

C[C@@H:1]([O:2]P)[C@H:3]1C=[C:4]1Cl>>C[C@H:1]1[C@@H:3]([O:2]P)C=[C:4]1Cl
broken C1–O2, C3–C4; formed C1–C4, O2–C3
barrier 2.99 ± 0.03 eV, ΔE = -1.23 ± 0.02 eV

* * *

CC1=C(O)[C:1](N)(P)[O:2]1>>CC(/C(O)=[C:1](/N)P)=[O:2]
broken C1–O2
barrier 0.34 ± 0.02 eV, ΔE = -1.53 ± 0.02 eV

* * *

CC#CC[NH:1][CH:2](CC)[NH2:3]>>CC#CC/[N:1]=[CH:2]/CC.[NH3:3]
broken N1–H4, C2–N3; formed N3–H4
barrier 2.59 ± 0.03 eV, ΔE = 0.47 ± 0.03 eV

CC#CC[NH:1][CH:2](CC)[NH2:3]>>CC#CC[NH2:1].CC[CH:2]=[NH:3]
broken N1–C2, N3–H4; formed N1–H4
barrier 2.62 ± 0.03 eV, ΔE = 0.71 ± 0.03 eV

CC#CCN[CH:1]([NH2:2])[CH2:3]C>>CC#CCN/[CH:1]=[CH:3]/C.[NH3:2]
broken C1–N2, C3–H4; formed N2–H4
barrier 3.26 ± 0.03 eV, ΔE = 0.65 ± 0.03 eV

CCC(NC[C:2]#[C:1]C)[NH2:3]>>CCC1NC[CH:2]=[C:1](C)[NH:3]1
broken N3–H4; formed C1–N3, C2–H4
barrier 3.52 ± 0.09 eV, ΔE = -1.38 ± 0.03 eV

CC#CC[NH:1][CH:2](N)[CH2:3]C>>CC#CC/[N:1]=[CH:2]/N.C[CH3:3]
broken N1–H4, C2–C3; formed C3–H4
barrier 4.30 ± 0.03 eV, ΔE = 0.44 ± 0.03 eV

* * *

C1=N[CH:4]=C([OH:3])C1.NC(O)[CH:1]=[O:2]>>N[C@H](O)[C@@H:1]([OH:2])[C@@H:4]1N=CCC1=[O:3]
broken O3–H5; formed C1–C4, O2–H5
barrier 0.34 ± 0.03 eV, ΔE = -1.34 ± 0.03 eV

NC(O)[CH:1]=O.O[C:2]1=CN=[CH:3]C1>>N[C@H](O)[C:1](=O)[C@:2]1(O)C=N[CH2:3]C1
broken C1–H4; formed C1–C2, H4–C3
barrier 1.64 ± 0.04 eV, ΔE = -1.15 ± 0.03 eV

* * *

CC([CH2:3][O:2][CH2:1]C)=[NH:4]>>CC(=[CH2:3])[NH2:4].C[CH:1]=[O:2]
broken C1–H5, O2–C3; formed N4–H5
barrier 2.36 ± 0.02 eV, ΔE = 0.29 ± 0.02 eV

CCO[CH2:1]C(C)=[NH:2]>>CCO/[CH:1]=C(\C)[NH2:2]
broken C1–H3; formed N2–H3
barrier 2.93 ± 0.02 eV, ΔE = 0.21 ± 0.02 eV

CCO[CH2:1][C:2](C)=[NH:3]>>CCO[C@@H:1]1[C@H:2](C)[NH:3]1
broken C1–H4; formed C1–N3, C2–H4
barrier 3.34 ± 0.09 eV, ΔE = 0.69 ± 0.02 eV

CCOC[C:1]([CH3:2])=[NH:3]>>CCOC[C:1]#[N:3].[CH4:2]
broken C1–C2, N3–H4; formed C2–H4
barrier 4.40 ± 0.02 eV, ΔE = 0.34 ± 0.02 eV

* * *

N#C[C@@:3]1(C(Br)=[S:4])S[C@@H:2]1[CH3:1]>>N#C/[C:3](S[CH:2]=[CH2:1])=C(\Br)[SH:4]
broken C1–H5, C2–C3; formed S4–H5
barrier 1.45 ± 0.03 eV, ΔE = 0.24 ± 0.03 eV

C[C@H]1[S:1][C@@:2]1(C#N)C(Br)=[S:3]>>CC1[S:1][S:3]C(Br)=[C:2]1C#N
broken S1–C2; formed S1–S3
barrier 1.54 ± 0.09 eV, ΔE = -0.85 ± 0.03 eV

C[C@H:1]1S[C@@:2]1(C#N)C(=S)Br>>C/[CH:1]=[S+]\[C:2](C#N)=C(/[S-])Br
broken C1–C2
barrier 1.66 ± 0.03 eV, ΔE = 0.70 ± 0.03 eV

C[C@H:1]1[S:2][C@@:3]1(C#N)C(=S)Br>>C/[C:1]([SH:2])=[C:3](/C#N)C(=S)Br
broken C1–H4, S2–C3; formed S2–H4
barrier 2.06 ± 0.09 eV, ΔE = -0.29 ± 0.03 eV

C[C@H]1S[C@@]1(C#N)[C:1](=[S:2])[Br:3]>>C[C@H]1S[C@@]1(C#N)[C:1][S:2][Br:3]
broken C1–Br3; formed S2–Br3
barrier 2.17 ± 0.03 eV, ΔE = 0.94 ± 0.03 eV

N#C[C@]1(C(=S)Br)[C@@H:2]([CH3:1])[S:3]1>>N#CC(C(=S)Br)([CH:2]=[CH2:1])[SH:3]
broken C1–H4, C2–S3; formed S3–H4
barrier 2.73 ± 0.03 eV, ΔE = 0.43 ± 0.03 eV